Calculated start, saddle point and product (gas phase, no zero-point energy; from a machine-learned potential, ±0.7 kcal/mol)

N#C[C@](F)(Br)[C@@H](N)CC=S → N=C=C(F)Br.N=CCC=S

Start (Å)
N -3.057 0.111 -0.632
C -2.212 0.418 0.096
C -1.081 0.745 0.971
F -1.398 0.378 2.247
Br -0.838 2.672 0.968
C 0.203 0.004 0.560
N 0.063 -1.426 0.696
C 0.633 0.338 -0.863
C 1.898 -0.382 -1.218
S 2.181 -1.123 -2.620
H 0.962 0.346 1.266
H -0.560 -1.812 -0.004
H -0.270 -1.690 1.611
H 0.818 1.412 -0.945
H -0.148 0.079 -1.580
H 2.672 -0.362 -0.451

Saddle point (Å), 62.1 kcal/mol above the start
N -2.567 -0.468 -0.230
C -2.194 0.486 0.394
C -1.403 1.311 1.125
F -1.560 1.318 2.467
Br -0.899 2.991 0.444
C 0.380 -0.569 0.436
N -0.402 -1.585 0.232
C 0.890 0.210 -0.738
C 2.207 -0.367 -1.181
S 2.509 -0.973 -2.643
H 0.838 -0.405 1.408
H -1.543 -1.210 -0.270
H -0.605 -2.091 1.089
H 1.050 1.250 -0.447
H 0.174 0.167 -1.557
H 2.992 -0.358 -0.426

Product (Å), 48.5 kcal/mol from the start
N -2.622 -0.315 -0.435
C -2.316 0.751 0.085
C -2.064 1.948 0.558
F -2.512 2.355 1.755
Br -1.020 3.194 -0.360
C 0.796 -1.247 0.592
N -0.278 -1.925 0.529
C 1.029 -0.076 -0.319
C 2.380 -0.156 -0.966
S 2.639 -0.234 -2.554
H 1.594 -1.482 1.299
H -1.949 -1.071 -0.227
H -0.275 -2.678 1.213
H 0.995 0.838 0.286
H 0.247 -0.026 -1.072
H 3.226 -0.166 -0.281

Changing bonds at start, saddle and product (Å; atoms numbered as listed): C3-C6 1.54, 2.68, 4.29; N7-H12 1.01, 1.30, 2.02; N1-H12 3.21, 1.27, 1.03